Calculated reactions, lowest barriers found (electronic energies, gas phase; reactants and products apart; closed-shell steps only)

COC(=O)[C@@H]1C(=O)N[C@H]1c1ccco1
1. CO/C([O-])=C/C(=O)/[NH+]=C\c1ccco1; ΔE = 14 ± 1 kcal/mol; barrier 44 ± 1 kcal/mol
2. COC(=O)[C@@H]1C(O)=N[C@H]1c1ccco1; ΔE = 17 ± 1 kcal/mol; barrier 66 ± 1 kcal/mol

O=C1N[C@@H](Br)[C@H]1C(F)F
1. Br.O=C1N=CC1C(F)F; ΔE = 30 ± 1 kcal/mol; barrier 42 ± 1 kcal/mol
2. O=CN1[C@H](C(F)F)[C@@H]1Br; ΔE = 23 ± 1 kcal/mol; barrier 99 ± 2 kcal/mol

O=C1NC[C@@H]1[C@H]1CO1
1. C=CC1CO1.N=C=O; ΔE = 10 ± 1 kcal/mol; barrier 55 ± 1 kcal/mol
2. O=C1NC/C1=C\CO; ΔE = -7 ± 1 kcal/mol; barrier 64 ± 1 kcal/mol
3. OC1=NC[C@@H]1[C@H]1CO1; ΔE = 17 ± 1 kcal/mol; barrier 66 ± 1 kcal/mol
4. C=N.O=C=CC1CO1; ΔE = 40 ± 1 kcal/mol; barrier 68 ± 1 kcal/mol
5. NCC(=C=O)C1CO1; ΔE = 17 ± 1 kcal/mol; barrier 84 ± 1 kcal/mol

NCC1CNC1=O
1. C=CCN.N=C=O; ΔE = 12 ± 1 kcal/mol; barrier 52 ± 1 kcal/mol
2. C=[NH+]/C([O-])=C/CN; ΔE = 46 ± 1 kcal/mol; barrier 57 ± 1 kcal/mol
3. C=N.OC1=CCN1; ΔE = 57 ± 1 kcal/mol; barrier 61 ± 1 kcal/mol
4. C=C1CNC1=O.N; ΔE = 19 ± 1 kcal/mol; barrier 64 ± 1 kcal/mol
5. NCC1CN=C1O; ΔE = 17 ± 1 kcal/mol; barrier 64 ± 1 kcal/mol
6. O[C@]12NC[C@H]1CN2; ΔE = 32 ± 1 kcal/mol; barrier 68 ± 1 kcal/mol
7. NCC(=C=O)CN; ΔE = 18 ± 1 kcal/mol; barrier 83 ± 1 kcal/mol
8. NCC1=C(O)NC1; ΔE = 30 ± 1 kcal/mol; barrier 91 ± 1 kcal/mol
9. NCCCN=C=O; ΔE = -6 ± 1 kcal/mol; barrier 98 ± 1 kcal/mol
10. C=NC(=O)CCN; ΔE = 8 ± 1 kcal/mol; barrier 122 ± 1 kcal/mol

O=C1N[C@@H](CCl)[C@H]1Cl
1. [O-]C(=C\Cl)/[NH+]=C\CCl; ΔE = 44 ± 1 kcal/mol; barrier 53 ± 1 kcal/mol
2. Cl/C=C\CCl.N=C=O; ΔE = 9 ± 1 kcal/mol; barrier 54 ± 1 kcal/mol
3. OC1=N[C@@H](CCl)[C@H]1Cl; ΔE = 15 ± 1 kcal/mol; barrier 65 ± 1 kcal/mol
4. N=CCCl.O=C=CCl; ΔE = 44 ± 1 kcal/mol; barrier 65 ± 1 kcal/mol
5. NC(CCl)C(Cl)=C=O; ΔE = 21 ± 1 kcal/mol; barrier 84 ± 1 kcal/mol
6. OC1=C(Cl)C(CCl)N1; ΔE = 29 ± 1 kcal/mol; barrier 91 ± 1 kcal/mol

C=CC[C@@H]1NC(=O)[C@H]1C(F)(F)F
1. C=CC/C=C/C(F)(F)F.N=C=O; ΔE = 11 ± 1 kcal/mol; barrier 53 ± 1 kcal/mol
2. C=CC[C@@H]1N=C(O)[C@H]1C(F)(F)F; ΔE = 15 ± 1 kcal/mol; barrier 65 ± 1 kcal/mol
3. C=CC[C@H]1[C@H](C(F)(F)F)N1C=O; ΔE = 23 ± 1 kcal/mol; barrier 99 ± 2 kcal/mol
4. C=CCC(CC(F)(F)F)N=C=O; ΔE = -8 ± 1 kcal/mol; barrier 102 ± 1 kcal/mol
5. C=CC.O=C1N=CC1C(F)(F)F; ΔE = 39 ± 1 kcal/mol; barrier 106 ± 1 kcal/mol

O=C1N[C@@H]([N+](=O)[O-])[C@H]1CO
1. O=C1N=CC1CO.O=NO; ΔE = 31 ± 1 kcal/mol; barrier 44 ± 1 kcal/mol
2. O=NO[C@@H]1NC(=O)[C@@H]1CO; ΔE = -1 ± 1 kcal/mol; barrier 50 ± 1 kcal/mol
3. N=CC(CO)C(=O)ON=O; ΔE = -1 ± 1 kcal/mol; barrier 50 ± 1 kcal/mol
4. N=C=O.O=[N+]([O-])/C=C\CO; ΔE = 14 ± 1 kcal/mol; barrier 61 ± 1 kcal/mol
5. O=C1N/C(=[N+](\[O-])O)C1CO; ΔE = 17 ± 1 kcal/mol; barrier 66 ± 1 kcal/mol

C1CPCNO1.OC1=CSBO1
1. C1CPCNO1.O=C=CSBO; ΔE = 15 ± 1 kcal/mol; barrier 31 ± 1 kcal/mol
2. C1CPCNO1.O=C1CSBO1; ΔE = -15 ± 1 kcal/mol; barrier 38 ± 1 kcal/mol
3. OC1(N2CPCCO2)CSBO1; ΔE = -20 ± 1 kcal/mol; barrier 49 ± 1 kcal/mol
4. OC1(P2CCONC2)CSBO1; ΔE = -19 ± 1 kcal/mol; barrier 52 ± 1 kcal/mol

C=[N+]([BH2-]C)CCC
1. CBN(C)CCC; ΔE = -31 ± 1 kcal/mol; barrier 29 ± 1 kcal/mol
2. C=C.C=[N+](C)[BH2-]C; ΔE = 27 ± 1 kcal/mol; barrier 52 ± 1 kcal/mol
3. CCC[N+]1(C)[BH2-]C1; ΔE = 4 ± 1 kcal/mol; barrier 80 ± 1 kcal/mol
4. C=NBC.CCC; ΔE = -7 ± 1 kcal/mol; barrier 83 ± 1 kcal/mol

C[C@@H]1N[C@@H](S)C(C)(C)O1
1. C[C@@H]1[NH2+][C@@H]([S-])C(C)(C)O1; ΔE = 18 ± 1 kcal/mol; barrier 29 ± 1 kcal/mol
2. CC1N=CC(C)(C)O1.S; ΔE = 11 ± 1 kcal/mol; barrier 39 ± 1 kcal/mol
3. C/C=N\C(S)C(C)(C)O; ΔE = 7 ± 1 kcal/mol; barrier 60 ± 1 kcal/mol
4. C/C=N/C(S)C(C)(C)O; ΔE = 5 ± 1 kcal/mol; barrier 66 ± 1 kcal/mol

O=C1N[C@@H](Br)[C@@H]1S
1. Br.O=C1N=CC1S; ΔE = 31 ± 1 kcal/mol; barrier 42 ± 1 kcal/mol
2. N[C@@H](Br)[C@@H]1SC1=O; ΔE = 9 ± 1 kcal/mol; barrier 42 ± 1 kcal/mol
3. N=CC(S)C(=O)Br; ΔE = 5 ± 1 kcal/mol; barrier 44 ± 1 kcal/mol
4. Br.O=C1NC=C1S; ΔE = 40 ± 1 kcal/mol; barrier 46 ± 1 kcal/mol
5. N=C=O.S/C=C/Br; ΔE = 11 ± 1 kcal/mol; barrier 56 ± 1 kcal/mol
6. OC1=C(S)C(Br)N1; ΔE = 25 ± 1 kcal/mol; barrier 86 ± 1 kcal/mol

CC(=S)C(=O)C(C)CO
1. C[C@@H]1CO[C@@](C)(S)C1=O; ΔE = -11 ± 1 kcal/mol; barrier 27 ± 1 kcal/mol
2. C/C=C(\O)C(C)=S.C=O; ΔE = 20 ± 1 kcal/mol; barrier 37 ± 1 kcal/mol
3. C=C1S[C@@]1(O)[C@H](C)CO; ΔE = 16 ± 1 kcal/mol; barrier 47 ± 1 kcal/mol
4. CC(=S)[C@@]1(O)OC[C@@H]1C; ΔE = 11 ± 1 kcal/mol; barrier 50 ± 1 kcal/mol
5. C[C@@H]1COS[C@@H](C)C1=O; ΔE = -1 ± 1 kcal/mol; barrier 58 ± 1 kcal/mol
6. C=C(S)C(=O)C(C)CO; ΔE = 0 ± 1 kcal/mol; barrier 62 ± 1 kcal/mol
7. CC1=C(O)C(C)COS1; ΔE = 9 ± 1 kcal/mol; barrier 67 ± 1 kcal/mol
8. CC(=S)/C(O)=C(\C)CO; ΔE = 5 ± 1 kcal/mol; barrier 71 ± 1 kcal/mol